Calculated relative energies of isomers, kcal/mol (electronic energies, gas phase; best shapes found; ±0.4 kcal/mol)

| isomer | energy |
|---|---|
| C=C(OC#COC)C(C)O | 0.0 |
| C=C1O[C][C@@H](OC)O[C@@H]1C | 0.9 |
| C=C1O[C][C@@H](OC)O[C@H]1C | 3.0 |